Computed activation energies (electronic energies, gas phase; closed-shell steps only; from a machine-learned potential, ±1 kcal/mol)

# COC(=O)CNC(=O)C(N)S(C)(=O)=O

| product | barrier (kcal/mol) |
|---|---|
| COC(=O)CN=C=O.CS(=O)(O)=CN | 69.7 |